Isomers, calculated energies in kcal/mol (electronic energies, gas phase; best shapes found; ±0.8 kcal/mol)

| isomer | energy |
|---|---|
| CO[C@@H]1C[C@H]2S[C@H]2O[C@@H]1[SiH2]C | 0 |
| CO[C@H](C)[C@@H]1O[C@@H](C=S)C[SiH2]1 | 9 |
| CO[C@H](C)[C@H](OC=C=S)[SiH2]C | 29 |

---

| isomer | energy |
|---|---|
| CCC1=CC(=N)N=CC1Br | 0 |
| C=CC1=CC(=N)NCC1Br | 0 |
| C=CC1=CN(C=N)CC1Br | 8 |
| C/C=C1/[C@H](Br)CN2C(=N)[C@H]12 | 37 |

---

| isomer | energy |
|---|---|
| CC#CC(P)C=C=O | 0 |
| C#CO/C(C)=C\C=P | 20 |
| C#COC(C)=C=CP | 40 |

---

| isomer | energy |
|---|---|
| C[C@@H](S)[C@H](CO)COC(=O)Cl | 0 |
| CC(SC(=O)Cl)C(CO)CO | 2 |
| CC[C@@]1(CO)CO[C@@](O)(Cl)S1 | 5 |
| C[C@H]1S[C@](O)(Cl)OC[C@H]1CO | 6 |
| C=C(CO)C(C)SC(O)(O)Cl | 14 |